Calculated relative energies of isomers, eV (electronic energies, gas phase; best shapes found; ±0.02 eV)

CC1(O)CCSC1=O < C[C@H]1C(=O)SC[C@H]1O < CC1(C(=O)O)CCS1 < CCSC(=O)C(C)=O < C[C@]12CCS[C@@]1(O)O2 < CC(O)(C=O)CC=S
0.00, 0.15, 0.32, 0.45, 1.16, 1.31